Calculated relative energies of isomers, kJ/mol (gas phase, electronic energies; best shapes found; from a machine-learned potential, ±2 kJ/mol)

isomer,energy
N=C(CCl)CCCl,0
C/N=C(\Cl)CCCl,6
ClCCC1(Cl)CN1,72
[CH2-]/[NH+]=C(/Cl)CCCl,176

isomer,energy
C[C@@H](Cl)CC[C@@H](S)CCl,0
C[C@@H](CCl)C[C@H](Cl)CS,6
C[C@@H](CCl)C[C@@H](S)CCl,8